Computed reactions, easiest found (electronic energies, gas phase; relative to the pair in contact; products in contact; closed-shell steps only; ±0.5 kcal/mol)

# C=[OH+].N#CCC#N

| product | barrier (kcal/mol) | reaction energy (kcal/mol) | kind |
|---|---|---|---|
| N#CCC(=N)C=[OH+] | 68 | 6 | addition |
| C=O.N#CC=C=[NH2+] | 93 | 20 |  |

---

# C=C[O-].N#CCBr

| product | barrier (kcal/mol) | reaction energy (kcal/mol) | kind |
|---|---|---|---|
| C=CO.N#C[CH-]Br | 5 | 4 | hydrogen transfer between molecules |
| N#CCCC=O.[Br-] | 7 | -53 | substitution at carbon |
| C=COCC#N.[Br-] | 8 | -29 | substitution at carbon |
| CC=O.N#C[CH-]Br | 16 | 3 | hydrogen transfer between molecules |